Easiest reactions found, calculated (gas phase, electronic energies)

From C=C[C@]12CC[C@H](N1)PC2=C
  C=C[C@]12CC[C@H]([NH2+]1)P=C2[CH2-]   barrier 41 ± 1 kcal/mol; energy change 29 ± 1 kcal/mol  (hydrogen shift)
  C=CC1(C(C)=P)CCC=N1   barrier 60 ± 1 kcal/mol; energy change 8 ± 1 kcal/mol
  C=CPC1CCC(C=C)=N1   barrier 73 ± 2 kcal/mol; energy change 2 ± 1 kcal/mol
  C=[C-][C@]12CC[C@H]([NH2+]1)PC2=C   barrier 81 ± 1 kcal/mol; energy change 69 ± 1 kcal/mol  ([1,3] hydrogen shift)
  C=C[C@]12CC[C@H](N1)P=C2C   barrier 82 ± 2 kcal/mol; energy change -3 ± 1 kcal/mol  ([1,3] hydrogen shift)